[4+2] cycloaddition: 11 computed examples (gas phase, no zero-point energy; relative to separate molecules; from a machine-learned potential, ±0.8 kcal/mol)

reaction energy, barrier in kcal/mol
- FCc1ccc(Cl)cc1.c1cc[nH]c1 → FCC1=C[C@@H]2C(Cl)=C[C@H]1[C@@H]1NC=C[C@@H]12: 19.3, 42.3
- C#N.FCc1ccncc1 → FCC12C=CN(C=C1)C=N2: 35.6, 54.0
- C=CC(=C)C.COC(=O)CF → COC1(CF)CC=C(C)CO1: -9.6, 39.6
- C=C1CC1=C.N#CC(=O)CS → N#CC1(CS)CC2=C(CO1)C2: -14.0, 22.9
- C=P.FCc1ccc(F)cc1 → FCC1=C[C@@H]2PC[C@H]1C=C2F: -8.3, 18.4
- O=CCF.c1ccncc1 → FCC1OC2C=CN1C=C2: 30.8, 48.0
- C1=CCC=C1.O=C(O)CF → O[C@@]1(CF)O[C@H]2C=C[C@@H]1C2: 2.9, 30.4
- C#N.Cc1ccc(CF)cc1 → C[C@]12C=C[C@](CF)(C=C1)C=N2: 21.8, 42.9
- C=C1C=C(S)O1.C=C=CC1CS1 → C=C1CC2=C[C@@](S)(O2)[C@H]1[C@H]1CS1: -16.4, 32.7
- C=CC(=C)C.FCc1cccs1 → CC1=CC[C@@H]2C=C(CF)S[C@@H]2C1: -22.6, 32.7
- C=P.FCc1ccco1 → FC[C@@]12C=C[C@@H](O1)PC2: -20.8, 9.3